Lowest calculated barriers found (gas phase, electronic energies; products apart; closed-shell steps only; from a machine-learned potential, ±0.6 kcal/mol)

Reactant: CC1=COC(=N)CC1
Product: C/C(=C/O)CCC#N
Barrier: 59.4 kcal/mol
Reaction energy: 3.9 kcal/mol

Reactant: CC1=COC(=N)CC1
Product: C=C(C)C=O.C=C=N
Barrier: 68.4 kcal/mol
Reaction energy: 42.7 kcal/mol

Reactant: CC1=COC(=N)CC1
Product: CC1=COC(N)=CC1
Barrier: 68.4 kcal/mol
Reaction energy: 6.7 kcal/mol

Reactant: CC1=COC(=N)CC1
Product: CC(C=O)CCC#N
Barrier: 74.1 kcal/mol
Reaction energy: -3.8 kcal/mol

Reactant: CC1=COC(=N)CC1
Product: CC(C=O)CC=C=N
Barrier: 81.3 kcal/mol
Reaction energy: 24.2 kcal/mol

Reactant: CC1=COC(=N)CC1
Product: C/C(C=O)=C/CC=N
Barrier: 83.6 kcal/mol
Reaction energy: 16.0 kcal/mol

Reactant: CC1=COC(=N)CC1
Product: CC(=N)/C=C(/C)C=O
Barrier: 114.8 kcal/mol
Reaction energy: 10.7 kcal/mol